Computed reactions, easiest found (gas phase, electronic energies; ±1.7 kJ/mol)

**CCC(=C(C)C)C(C)C=O**
  C=C(C)[C@]1(CC)[C@@H](C)[C@@H]1O   ΔE = 64 kJ/mol   Ea = 161 kJ/mol
  CCC1C(C)=COC1(C)C   ΔE = -34 kJ/mol   Ea = 263 kJ/mol
  CCC1=C(C)COC1(C)C   ΔE = -34 kJ/mol   Ea = 268 kJ/mol